Lowest calculated barriers found (electronic energies, gas phase; products apart; closed-shell steps only; ±0.6 kcal/mol)

From C=CC(C)CNNC
1. C=CC(C)CN.C=N; activation energy 70.1 kcal/mol, energy change -5.9 kcal/mol